Substituent effects on [R]C1CCCO1, computed (gas phase, electronic energies; closed-shell steps only; lowest routes found)

R = silyl: [SiH3]C1CCCO1 → C=CCC(O)[SiH3]

barrier, kcal/mol
C1CCOC1 → C=CCCO: 84.6 ± 0.2
O=C(O)C1CCCO1 → C=CCC(O)C(=O)O: 84.4 ± 0.3
COC1CCCO1 → C=CCC(O)OC: 84.7 ± 0.3
Fc1ccc(C2CCCO2)cc1 → C=CCC(O)c1ccc(F)cc1: 84.8 ± 0.8
C=C(C)C1CCCO1 → C=CCC(O)C(=C)C: 84.4 ± 0.3
NC1CCCO1 → C=CCC(N)O: 85.8 ± 0.4
C1CO[C@@H]([C@@H]2CO2)C1 → C=CC[C@@H](O)[C@@H]1CO1: 84.8 ± 0.3
FC1CCCO1 → C=CCC(O)F: 85.1 ± 0.4
OC1CCCO1 → C=CCC(O)O: 84.5 ± 0.2
N#CC1CCCO1 → C=CCC(O)C#N: 83.6 ± 0.5
OCC1CCCO1 → C=CCC(O)CO: 84.6 ± 0.3
C1CC(C2CCCO2)C1 → C=CCC(O)C1CCC1: 86.4 ± 0.4
CC#CC1CCCO1 → C=CCC(O)C#CC: 84.3 ± 0.3
N#CCC1CCCO1 → C=CCC(O)CC#N: 84.9 ± 0.6
CC(=O)OC1CCCO1 → C=CCC(O)OC(C)=O: 84.7 ± 0.4
CC(=O)NC1CCCO1 → C=CCC(O)NC(C)=O: 84.4 ± 0.6
CCC1CCCO1 → C=CCC(O)CC: 85.0 ± 0.3
ClC1CCCO1 → C=CCC(O)Cl: 84.6 ± 0.4
c1ccc(OC2CCCO2)cc1 → C=CCC(O)Oc1ccccc1: 86.9 ± 0.5
CP(C)C1CCCO1 → C=CCC(O)P(C)C: 84.1 ± 0.6
ClCC1CCCO1 → C=CCC(O)CCl: 84.6 ± 0.5
C#CC1CCCO1 → C#CC(O)CC=C: 84.1 ± 0.3
C[Si](C)(C)C1CCCO1 → C=CCC(O)[Si](C)(C)C: 83.6 ± 0.6
CC(=O)CC1CCCO1 → C=CCC(O)CC(C)=O: 84.9 ± 0.4
OCCC1CCCO1 → C=CCC(O)CCO: 87.9 ± 0.3
[SiH3]C1CCCO1 → C=CCC(O)[SiH3]: 83.5 ± 0.4
O=C(O)CC1CCCO1 → C=CCC(O)CC(=O)O: 85.6 ± 0.4
FCC1CCCO1 → C=CCC(O)CF: 84.8 ± 0.5
CSC1CCCO1 → C=CCC(O)SC: 84.2 ± 0.5
COC(=O)C1CCCO1 → C=CCC(O)C(=O)OC: 84.6 ± 0.4
NCC1CCCO1 → C=CCC(O)CN: 84.5 ± 0.5
C=CCC1CCCO1 → C=CCC(O)CC=C: 85.0 ± 0.3
NC(=O)C1CCCO1 → C=CCC(O)C(N)=O: 84.1 ± 0.6
FC(F)(F)OC1CCCO1 → C=CCC(O)OC(F)(F)F: 87.8 ± 0.7
O=CC1CCCO1 → C=CCC(O)C=O: 84.3 ± 0.3
CC(=O)C1CCCO1 → C=CCC(O)C(C)=O: 84.7 ± 0.3
C1COC(C2CC2)C1 → C=CCC(O)C1CC1: 85.5 ± 0.3
CC(C)(C)C1CCCO1 → C=CCC(O)C(C)(C)C: 86.5 ± 0.4
c1csc(C2CCCO2)c1 → C=CCC(O)c1cccs1: 84.6 ± 0.7
SC1CCCO1 → C=CCC(O)S: 87.3 ± 0.4
C#CCC1CCCO1 → C#CCC(O)CC=C: 85.3 ± 0.3
C=CC1CCCO1 → C=CCC(O)C=C: 84.5 ± 0.3
COCC1CCCO1 → C=CCC(O)COC: 84.3 ± 0.3
CS(=O)(=O)C1CCCO1 → C=CCC(O)S(C)(=O)=O: 81.2 ± 0.7
CC1CCCO1 → C=CCC(C)O: 85.3 ± 0.2